Computed reactions, easiest found (electronic energies, gas phase; relative to separate molecules; products apart, ions in contact; closed-shell steps only)

{
 "reactant": "COC[SH+]CS",
 "reactions_kcal_mol": [
  {
   "product": "C[OH+]CSCS",
   "reaction_energy": -5.5,
   "barrier": 21.4,
   "error": 0.4,
   "type": "[1,3] hydrogen shift"
  },
  {
   "product": "C=S.C[OH+]CS",
   "reaction_energy": 11.6,
   "barrier": 22.0,
   "error": 0.4
  },
  {
   "product": "C.SC[SH2+].[C-]#[O+]",
   "reaction_energy": 1.8,
   "barrier": 83.2,
   "error": 0.5
  }
 ]
}

---

{
 "reactant": "CO/C=C/[N+](C)(C)[C-](F)F",
 "reactions_kcal_mol": [
  {
   "product": "CO/C=C1\\[C-](F)[N+]1(C)C.F",
   "reaction_energy": 26.5,
   "barrier": 66.3,
   "error": 0.7,
   "type": "loss of hydrogen fluoride"
  },
  {
   "product": "CN(C)[C]F.CO/C=C/F",
   "reaction_energy": -1.9,
   "barrier": 70.3,
   "error": 0.8
  }
 ]
}

---

{
 "reactant": "N#C/N=C(/N)PO",
 "reactions_kcal_mol": [
  {
   "product": "N=c1nc(N)[pH]o1",
   "reaction_energy": -5.9,
   "barrier": 32.4,
   "error": 0.5
  },
  {
   "product": "N=C=N/C(N)=P/O",
   "reaction_energy": 13.7,
   "barrier": 44.3,
   "error": 0.5,
   "type": "[1,5] hydrogen shift"
  },
  {
   "product": "N#CNC(=N)PO",
   "reaction_energy": 9.7,
   "barrier": 49.4,
   "error": 0.5,
   "type": "[1,3] hydrogen shift"
  },
  {
   "product": "NC1N=C2N=P21O",
   "reaction_energy": 32.2,
   "barrier": 67.7,
   "error": 0.6
  }
 ]
}

---

{
 "reactant": "C/C=C(/S)C1CN=C/C1=C/C",
 "reactions_kcal_mol": [
  {
   "product": "C=C[C@]12C=NC[C@H]1[C@]2(S)CC",
   "reaction_energy": 13.6,
   "barrier": 44.4,
   "error": 0.8
  },
  {
   "product": "C[C@H]1[C@H](C)[C@]23C=NC[C@H]2[C@]13S",
   "reaction_energy": 14.3,
   "barrier": 54.9,
   "error": 2.1
  }
 ]
}

---

{
 "reactant": "C[C@H]1C[C@H](Cl)CCN1",
 "reactions_kcal_mol": [
  {
   "product": "CC1CC=CCN1.Cl",
   "reaction_energy": 21.0,
   "barrier": 56.3,
   "error": 0.6,
   "type": "loss of hydrogen chloride"
  },
  {
   "product": "CC1C=CCCN1.Cl",
   "reaction_energy": 21.7,
   "barrier": 62.7,
   "error": 0.6,
   "type": "loss of hydrogen chloride"
  },
  {
   "product": "CC1CC=CC[NH2+]1.[Cl-]",
   "reaction_energy": 7.2,
   "barrier": 67.5,
   "error": 0.6,
   "type": "loss of chloride"
  },
  {
   "product": "C[C@H]1C[C@H](CCl)CN1",
   "reaction_energy": 6.9,
   "barrier": 75.3,
   "error": 0.6
  },
  {
   "product": "C=CCC(Cl)CCN",
   "reaction_energy": 20.3,
   "barrier": 75.6,
   "error": 0.6
  },
  {
   "product": "C[C@@H]1NCC[C@H]1CCl",
   "reaction_energy": 7.2,
   "barrier": 76.4,
   "error": 0.6
  }
 ]
}

---

{
 "reactant": "C[C@H](O)[C@@](N)(C#CN)N[SiH3]",
 "reactions_kcal_mol": [
  {
   "product": "CC(O)/C(C#CN)=N/[SiH3].N",
   "reaction_energy": 9.3,
   "barrier": 43.1,
   "error": 0.7,
   "type": "loss of ammonia"
  }
 ]
}

---

{
 "reactant": "N=C([SiH3])PN.N=C1CCON1",
 "reactions_kcal_mol": [
  {
   "product": "NPC(N)([SiH3])NC1=CCON1",
   "reaction_energy": -5.3,
   "barrier": 27.1,
   "error": 0.8,
   "type": "addition"
  },
  {
   "product": "N=CCCONP(N)C(=N)[SiH3]",
   "reaction_energy": -13.2,
   "barrier": 54.4,
   "error": 0.8
  },
  {
   "product": "N=C([SiH3])P(N)NC1CCON1",
   "reaction_energy": -25.0,
   "barrier": 55.4,
   "error": 0.8,
   "type": "addition"
  },
  {
   "product": "N=C[SiH3].NP/N=C1\\CCON1",
   "reaction_energy": -1.8,
   "barrier": 67.3,
   "error": 0.8
  }
 ]
}

---

{
 "reactant": "BrC=C=C1CN1.CC(Br)/C=C/F",
 "reactions_kcal_mol": [
  {
   "product": "C[C@H](Br)C[C@@H](F)/C(=C\\Br)C1=NC1",
   "reaction_energy": -47.5,
   "barrier": 25.6,
   "error": 0.8,
   "type": "addition"
  },
  {
   "product": "C[C@H](Br)C[C@H](F)[C@]1(C#CBr)CN1",
   "reaction_energy": -32.4,
   "barrier": 37.7,
   "error": 0.8,
   "type": "addition"
  }
 ]
}

---

{
 "reactant": "C=CCN1CC=C1SO",
 "reactions_kcal_mol": [
  {
   "product": "C=CC/N=C(/C=C)SO",
   "reaction_energy": -18.2,
   "barrier": 25.8,
   "error": 0.6,
   "type": "ring opening"
  },
  {
   "product": "C=CCC1CN=C1SO",
   "reaction_energy": -16.8,
   "barrier": 32.6,
   "error": 0.6,
   "type": "[3,3] sigmatropic shift"
  },
  {
   "product": "C[C@H]1CN2C=C[C@@]12SO",
   "reaction_energy": 0.8,
   "barrier": 45.1,
   "error": 0.7
  },
  {
   "product": "C=C=C.OSC1=NCC1",
   "reaction_energy": 19.1,
   "barrier": 61.3,
   "error": 0.6
  },
  {
   "product": "C=CC.OSC1=CC=N1",
   "reaction_energy": 43.2,
   "barrier": 70.5,
   "error": 0.7,
   "type": "loss of propene"
  }
 ]
}

---

{
 "reactant": "C=C(O)[C@H]1C(=O)[C@H](N)C1(C)C",
 "reactions_kcal_mol": [
  {
   "product": "C=C(O)C=C=O.CC(C)=CN",
   "reaction_energy": 22.5,
   "barrier": 42.8,
   "error": 0.8,
   "type": "retro-[2+2] cycloaddition"
  },
  {
   "product": "C=C(O)C=C(C)C.NC=C=O",
   "reaction_energy": 31.9,
   "barrier": 44.0,
   "error": 0.8,
   "type": "retro-[2+2] cycloaddition"
  },
  {
   "product": "C=C(C)C(N)C(=O)/C=C(\\C)O",
   "reaction_energy": -5.5,
   "barrier": 46.9,
   "error": 0.8
  },
  {
   "product": "C=C(O)C(C(=O)C=N)C(C)C",
   "reaction_energy": -2.9,
   "barrier": 54.8,
   "error": 2.1
  },
  {
   "product": "C/C(O)=C\\C(C)(C)C(N)=C=O",
   "reaction_energy": 10.1,
   "barrier": 57.4,
   "error": 0.8
  },
  {
   "product": "CC(C)([C@@H](N)C=O)[C@H]1CC1=O",
   "reaction_energy": 19.8,
   "barrier": 66.7,
   "error": 2.2
  }
 ]
}

---

{
 "reactant": "C=C1NNCC1O",
 "reactions_kcal_mol": [
  {
   "product": "N=C1CNCC1O",
   "reaction_energy": -22.1,
   "barrier": 52.4,
   "error": 2.1,
   "type": "[1,3] shift of a group"
  },
  {
   "product": "CC1=NNCC1O",
   "reaction_energy": -13.9,
   "barrier": 65.6,
   "error": 0.5,
   "type": "[1,3] hydrogen shift"
  },
  {
   "product": "C=NNC(=C)CO",
   "reaction_energy": 9.0,
   "barrier": 76.6,
   "error": 2.1
  },
  {
   "product": "CC1=[NH+][N-]CC1O",
   "reaction_energy": 10.3,
   "barrier": 77.7,
   "error": 0.5,
   "type": "[1,4] hydrogen shift"
  }
 ]
}

---

{
 "reactant": "CSCC(C)C(F)=S",
 "reactions_kcal_mol": [
  {
   "product": "CSC/C(C)=C(\\F)S",
   "reaction_energy": 6.3,
   "barrier": 55.5,
   "error": 0.6
  },
  {
   "product": "C=C(C)C(F)=S.CS",
   "reaction_energy": 19.1,
   "barrier": 55.8,
   "error": 0.6,
   "type": "loss of methanethiol"
  },
  {
   "product": "CSC/C(C)=C(/F)S",
   "reaction_energy": 6.1,
   "barrier": 57.8,
   "error": 0.6
  },
  {
   "product": "C[C@H]1CSCS[C@@H]1F",
   "reaction_energy": -8.7,
   "barrier": 58.4,
   "error": 2.1
  },
  {
   "product": "CSCC(C)=C=S.F",
   "reaction_energy": 18.5,
   "barrier": 61.3,
   "error": 0.6,
   "type": "loss of hydrogen fluoride"
  },
  {
   "product": "C[C@H]1CSC[C@]1(F)S",
   "reaction_energy": -13.2,
   "barrier": 69.8,
   "error": 0.6
  },
  {
   "product": "CCCSCC(F)=S",
   "reaction_energy": 2.1,
   "barrier": 97.6,
   "error": 0.6
  }
 ]
}